Computed reactions, easiest found (gas phase, electronic energies; products apart; closed-shell steps only; from a machine-learned potential, ±0.03 eV)

{
  "reactant": "C/N=C\\C(O)C(C)(C)O",
  "reactions_ev": [
    {
      "product": "C=N/C=C/C(C)(C)O.O",
      "reaction_energy": 0.47,
      "barrier": 3.0,
      "type": "loss of water"
    },
    {
      "product": "C=C(C)C(O)/C=N\\C.O",
      "reaction_energy": 0.8,
      "barrier": 3.11,
      "type": "loss of water"
    },
    {
      "product": "C/N=C\\CO.CC(C)=O",
      "reaction_energy": 0.66,
      "barrier": 3.94,
      "type": "loss of acetone"
    },
    {
      "product": "C/N=C\\C=O.CC(C)O",
      "reaction_energy": 0.91,
      "barrier": 4.32
    }
  ]
}

{
  "reactant": "C/N=C(C#CO)/C=C\\CPC",
  "reactions_ev": [
    {
      "product": "C=NC(/C=C\\CPC)=C/[C]O",
      "reaction_energy": 0.8,
      "barrier": 2.17,
      "type": "[1,4] hydrogen shift"
    }
  ]
}